Calculated reaction path (electronic energies, gas phase; machine-learned potential, ±3 kJ/mol)

C=C(N)/C(Cl)=C/C(C)C#N → C[C@@H](C#N)[C@@H]1CC(N)=C1Cl (ring closure (ring of 4))

Reactant (Å):
C 1.75 -0.00 2.11
C 1.09 0.93 1.41
N 1.22 2.30 1.62
C 0.10 0.55 0.38
Cl -1.36 1.48 0.36
C 0.31 -0.43 -0.51
C -0.65 -0.92 -1.56
C -1.87 -1.65 -0.97
C -1.07 0.16 -2.46
N -1.39 0.99 -3.20
H 2.50 0.27 2.83
H 1.50 -1.05 2.00
H 1.07 2.88 0.81
H 2.04 2.57 2.15
H 1.27 -0.93 -0.45
H -0.11 -1.63 -2.19
H -2.42 -0.98 -0.31
H -2.53 -1.99 -1.76
H -1.53 -2.50 -0.39

Transition state (Å), 152 kJ/mol above it:
C 1.45 -0.24 1.33
C 0.77 1.01 1.35
N 0.95 2.03 2.24
C -0.05 0.97 0.25
Cl -1.43 1.96 -0.05
C 0.46 -0.03 -0.62
C -0.42 -0.96 -1.43
C -1.62 -1.49 -0.65
C -0.84 -0.29 -2.67
N -1.17 0.24 -3.64
H 2.50 -0.31 1.62
H 0.88 -1.15 1.44
H 0.88 2.97 1.89
H 1.66 1.90 2.94
H 1.46 0.11 -1.02
H 0.20 -1.81 -1.74
H -2.28 -0.67 -0.35
H -2.20 -2.19 -1.26
H -1.28 -2.00 0.24

Product (Å), at 0 kJ/mol:
C 1.33 -0.22 0.70
C 0.60 0.99 1.23
N 0.53 1.50 2.51
C 0.04 1.27 0.05
Cl -1.04 2.49 -0.47
C 0.67 0.11 -0.68
C -0.27 -0.97 -1.24
C -1.46 -1.28 -0.33
C -0.75 -0.55 -2.57
N -1.12 -0.22 -3.61
H 2.41 -0.16 0.70
H 1.02 -1.17 1.13
H 0.16 2.44 2.56
H 1.36 1.38 3.07
H 1.40 0.39 -1.44
H 0.31 -1.88 -1.40
H -2.10 -0.41 -0.23
H -2.05 -2.09 -0.75
H -1.11 -1.57 0.66

Changing bonds at start, saddle and product (Å; atoms numbered as listed): C1–C6 3.01, 2.19, 1.57


CN(C)CSCC(F)F → CN(C)C.FC(F)C=S

Reactant (Å):
C 0.82 0.84 2.06
S 0.81 0.87 0.26
C 0.10 -0.83 -0.04
C -0.49 1.27 2.67
F -1.45 0.33 2.43
F -0.36 1.36 4.02
N -0.22 -1.08 -1.41
C 0.94 -1.05 -2.29
C -1.30 -0.26 -1.91
H 1.08 -0.15 2.44
H 1.59 1.54 2.39
H 0.86 -1.54 0.29
H -0.79 -0.92 0.57
H -0.85 2.22 2.29
H 1.34 -0.04 -2.42
H 0.66 -1.44 -3.27
H 1.73 -1.68 -1.88
H -1.61 -0.63 -2.89
H -2.15 -0.32 -1.23
H -1.01 0.79 -2.01

Transition state (Å), 220 kJ/mol above it:
C 0.43 0.54 2.15
S 1.08 2.13 2.08
C 0.80 0.39 -0.41
C -1.03 0.42 2.53
F -1.56 -0.75 2.05
F -1.17 0.38 3.87
N 0.30 -0.23 -1.47
C 0.90 -1.44 -1.99
C -1.06 0.04 -1.89
H 0.40 0.07 1.02
H 1.02 -0.21 2.68
H 1.84 0.19 -0.16
H 0.44 1.39 -0.15
H -1.62 1.25 2.14
H 0.90 -1.42 -3.08
H 0.34 -2.32 -1.66
H 1.92 -1.52 -1.63
H -1.74 -0.71 -1.49
H -1.36 1.02 -1.53
H -1.11 0.03 -2.98

Product (Å), at 109 kJ/mol:
C 0.49 0.65 3.06
S 1.15 2.04 2.60
C 0.66 0.29 -0.57
C -0.99 0.45 3.17
F -1.35 -0.62 2.42
F -1.30 0.16 4.46
N 0.43 -0.02 -1.96
C 0.89 -1.37 -2.26
C -0.97 0.11 -2.28
H 0.12 -0.38 0.11
H 1.08 -0.23 3.32
H 1.73 0.22 -0.34
H 0.34 1.31 -0.36
H -1.57 1.32 2.85
H 0.74 -1.58 -3.31
H 0.35 -2.12 -1.67
H 1.95 -1.45 -2.03
H -1.60 -0.57 -1.69
H -1.30 1.13 -2.08
H -1.13 -0.09 -3.34

Bond lengths, start to saddle to product (Å; atoms in order): C1–H10 1.09, 1.22, 3.15; S2–C3 1.87, 3.05, 3.65; C3–H10 2.75, 1.52, 1.10


CC(CO)S/C=C/C=N → C=CCO.N=CCC=S

Reactant (Å):
C -0.42 0.26 2.21
C 0.52 1.09 1.35
C 1.87 0.42 1.16
O 2.78 1.20 0.43
S -0.22 1.55 -0.25
C -0.57 -0.00 -0.95
C -1.46 -0.17 -1.94
C -1.68 -1.48 -2.59
N -0.86 -2.45 -2.70
H 0.04 0.07 3.18
H -1.36 0.78 2.37
H -0.64 -0.70 1.75
H 0.69 2.06 1.80
H 1.74 -0.57 0.70
H 2.32 0.26 2.14
H 2.33 1.48 -0.37
H -0.01 -0.85 -0.56
H -2.06 0.66 -2.28
H -2.67 -1.62 -3.01
H 0.05 -2.19 -2.32

Transition state (Å), 205 kJ/mol above it:
C -0.70 0.20 1.43
C 0.40 1.04 1.31
C 1.79 0.48 1.33
O 2.79 1.37 0.89
S 0.41 1.82 -1.11
C -0.03 0.31 -1.60
C -1.28 -0.22 -1.21
C -1.64 -1.63 -1.53
N -0.86 -2.64 -1.47
H -0.50 -0.84 1.69
H -1.63 0.60 1.78
H -1.04 -0.14 0.11
H 0.29 2.10 1.51
H 1.80 -0.47 0.77
H 2.04 0.24 2.37
H 2.55 1.63 -0.01
H 0.72 -0.38 -1.99
H -2.11 0.49 -1.20
H -2.67 -1.81 -1.83
H 0.07 -2.36 -1.16

Product (Å), at 99 kJ/mol:
C 0.43 -0.98 1.89
C 1.25 0.07 2.05
C 2.53 0.25 1.30
O 2.67 1.55 0.76
S 0.41 1.65 -1.79
C -0.80 0.89 -1.04
C -2.09 0.49 -1.68
C -2.28 -1.01 -1.73
N -1.39 -1.91 -1.57
H 0.67 -1.78 1.21
H -0.47 -1.08 2.48
H -2.92 0.92 -1.10
H 0.99 0.85 2.76
H 2.63 -0.52 0.53
H 3.37 0.12 1.99
H 2.03 1.64 0.05
H -0.69 0.60 0.01
H -2.16 0.90 -2.69
H -3.29 -1.35 -1.94
H -0.47 -1.50 -1.39

Bond lengths, start to saddle to product (Å; atoms in order): C1–H12 1.09, 1.40, 4.87; C2–S5 1.82, 2.54, 4.24; C7–H12 3.81, 1.34, 1.10